Isomers by computed energy, kcal/mol (gas phase, no zero-point energy; best shapes found)

C[C@@H]1CC[Si@@H](N)S1 < CC1CC[SiH2]NS1 < CC(=S)CC[SiH2]N < C=CCC[SiH2]NS < C/C=C/C[SiH2][NH2+][S-]
0.0, 37.2 ± 0.5, 40.4 ± 0.5, 59.9 ± 0.5, 69.7 ± 0.5

---

COC(=O)C1COOC1 < C=C(COO)C(=O)OC < COC(O)=C1COOC1
0.0, 11.0 ± 0.4, 29.0 ± 0.4

---

C=C/C(C)=C(\C=C)CC < C=C1C(C)=C(CC)C1C < C=C=C(C)/C(=C\C)CC < C=C1CC1=C(CC)CC < C=CC1(CC)C(C)=C1C
0.0, 2.8 ± 0.4, 12.5 ± 0.4, 26.7 ± 0.4, 28.1 ± 0.4

---

c1coc(C2COOC2)c1 < C=C(COO)c1ccco1 < O/C=C\C=C=C1COOC1
0.0, 10.4 ± 0.4, 35.9 ± 0.4

---

C[C@@]1(CF)NC[C@H](Br)[SiH2]1 < C=C(C)[SiH2]C(Br)NCF < C=C(C)[SiH](Br)CCNF < CC1(C)[SiH2]C(Br)CN1F < C=C(C)[SiH2]C(Br)CNF
0.0, 6.4 ± 0.7, 12.6 ± 0.7, 37.4 ± 0.7, 49.5 ± 0.7

---

CC1C/C(=C/C=O)N1 < CC1CC(/C=C\O)=N1 < C=C(/C=C\O)/N=C/C < CC1CC(CC=O)=N1 < CC1CC(=C=CO)N1
0.0, 3.3 ± 0.6, 3.7 ± 0.6, 8.3 ± 0.6, 33.5 ± 0.6

---

CC(=O)C1=CSC(=O)CC1 < C#CCCC(=S)OC(C)=O < C=C=CSC(=C)OC(C)=O < CC1(O)C=C=CCC(=S)O1
0.0, 43.1 ± 0.7, 50.8 ± 0.7, 60.6 ± 0.7

---

CC[C@@]1(CCl)O[C@@H](C)OC1=N < CC[C@@H](CCl)O[C@@H](C)N=C=O < CC[C@@H](CCl)O[C@@H](C)OC#N
0.0, 0.6 ± 0.8, 21.5 ± 0.8

---

C[C@@H]1CN[C@](Cl)(CN)C1 < CC(C)C/N=C(\Cl)CN < CC(C)CN/C(Cl)=C/N
0.0, 10.6 ± 0.6, 19.2 ± 0.6

---

CC/C(C=N)=C/O < CC(C=O)/C=C\N < CC/C(C=N)=C\O < C[C@@H]1/C(=C\N)[C@H]1O
0.0, 2.3 ± 0.5, 5.2 ± 0.5, 33.7 ± 0.5